Calculated reaction energies (electronic energies, gas phase; products apart; closed-shell steps only; machine-learned potential, ±0.6 kcal/mol)

reactant: CC[N:1](C(Br)C#N)[S:2][CH3:3]
product: CC[NH:1]C(Br)C#N.[S:2]=[CH2:3]
bonds: broken N1-S2, C3-H4; formed N1-H4
reaction energy: 17 kcal/mol

reactant: CS[N:2]([CH2:1]C)[CH:3](Br)C#[N:4]
product: Br[CH:3]=C=[NH:4].CS/[N:2]=[CH:1]/C
bonds: broken C1-H5, N2-C3; formed N4-H5
reaction energy: 39 kcal/mol

reactant: CS[N:3](C(Br)C#N)[CH2:2][CH3:1]
product: CS[NH:3]C(Br)C#N.[CH2:1]=[CH2:2]
bonds: broken C1-H4, C2-N3; formed N3-H4
reaction energy: 24 kcal/mol

reactant: CSN(C[CH3:1])C(Br)[C:2]#[N:3]
product: CSN1C[CH2:1][C:2](=[NH:3])C1Br
bonds: broken C1-H4; formed C1-C2, N3-H4
reaction energy: -7 kcal/mol

reactant: CSN(C(Br)[C:2]#[N:3])[CH2:1]C
product: CSN1[C@@H](Br)[C:2](=[NH:3])[C@H:1]1C
bonds: broken C1-H4; formed C1-C2, N3-H4
reaction energy: 13 kcal/mol

reactant: O=[C:3]1[CH2:2][SiH2]CCC(=[CH2:1])[CH2:4]1
product: O=[C:3]=[CH:2][SiH2]CCC([CH3:1])=[CH2:4]
bonds: broken C2-H5, C3-C4; formed C1-H5
reaction energy: 15 kcal/mol

reactant: C=C1CC[SiH2]CC(=[O:1])[CH2:2]1
product: C=C1CC[SiH2]CC([OH:1])=[CH:2]1
bonds: broken C2-H3; formed O1-H3
reaction energy: 10 kcal/mol

reactant: O=C1C[SiH2]C[CH2:2]C(=[CH2:1])C1
product: O=C1C[SiH2]C[CH:2]=C([CH3:1])C1
bonds: broken C2-H3; formed C1-H3
reaction energy: -3 kcal/mol

reactant: C1C[C:2](=[CH2:1])[CH2:4]C(=[O:3])C[SiH2]1
product: C1C[CH:2]2[CH2:1][O:3]C(=[CH:4]2)C[SiH2]1
bonds: broken C4-H5; formed C1-O3, C2-H5
reaction energy: 17 kcal/mol

reactant: C=C1CC[SiH2][CH2:1][C:2](=O)[CH2:3]1
product: C=C1CC[SiH2][CH2:1][CH:3]1[CH:2]=O
bonds: broken C1-C2, C3-H4; formed C1-C3, C2-H4
reaction energy: 8 kcal/mol

reactant: O=C1C[SiH2]CC[C:2](=[CH2:1])[CH2:3]1
product: O=C1C[SiH2]CC[C@@H:2]2[CH2:1][C@H:3]12
bonds: broken C3-H4; formed C1-C3, C2-H4
reaction energy: 5 kcal/mol

reactant: C[C:4](=C=[N:3][CH2:2][CH3:1])NN
product: C[CH:4](C#[N:3])NN.[CH2:1]=[CH2:2]
bonds: broken C1-H5, C2-N3; formed C4-H5
reaction energy: -5 kcal/mol

reactant: CC[N:1]=[C:2]=C(C)N[NH2:3]
product: CC[NH:1][C:2]1=C(C)N[NH:3]1
bonds: broken N3-H4; formed N1-H4, C2-N3
reaction energy: 0 kcal/mol

reactant: CCN(N)C1=[C:1](S)[CH2:2]1
product: CCN(N)C([C:1]S)=[CH2:2]
bonds: broken C1-C2
reaction energy: 13 kcal/mol

reactant: CCN(N)C1=[C:1]([SH:2])[CH2:3]1
product: CCN(N)C([CH:1]=[S:2])=[CH2:3]
bonds: broken C1-C3, S2-H4; formed C1-H4
reaction energy: -31 kcal/mol

reactant: CCN(N)C1=[C:1]([SH:2])[CH2:3]1
product: CCN(N)C(=[C:1]=[S:2])[CH3:3]
bonds: broken C1-C3, S2-H4; formed C3-H4
reaction energy: -24 kcal/mol

reactant: N[N:3](C1=[C:4](S)C1)[CH2:2][CH3:1]
product: N/[N:3]=C1\C[CH:4]1S.[CH2:1]=[CH2:2]
bonds: broken C1-H5, C2-N3; formed C4-H5
reaction energy: 6 kcal/mol